Lowest calculated barriers found (gas phase, no zero-point energy; ±2 kJ/mol)

Reactions of N#C/C(O)=C(/N)O

| product | reaction energy (kJ/mol) | barrier (kJ/mol) |
|---|---|---|
| N=C=C(O)C(N)=O | 25 | 168 |


Reactions of Cn1[c-][n+](C)cc1S

| product | reaction energy (kJ/mol) | barrier (kJ/mol) |
|---|---|---|
| CN1[C]N(C)[C@@H]2S[C@@H]21 | 56 | 196 |
| CN1[C]N(C)C(=S)C1 | -11 | 235 |
| Cc1nc(S)cn1C | -138 | 250 |
| CN1[C]C(S)N(C)[C]1 | 202 | 285 |
| C/N=C1\C=C(S)N1C | 75 | 365 |